Lowest calculated barriers found (electronic energies, gas phase; reactants and products apart; closed-shell steps only)

Start: Br.c1csc(C2CS2)c1
* Br[C@]1([C@@H]2CS2)C=CCS1, energy change 0.05 ± 0.03 eV   Ea = 0.97 ± 0.03 eV  (addition)
* SCC(Br)c1cccs1, energy change -0.80 ± 0.03 eV   Ea = 1.03 ± 0.03 eV
* Br[C@H]1C=CS[C@@H]1[C@H]1CS1, energy change -0.07 ± 0.03 eV   Ea = 1.34 ± 0.03 eV  (addition)
* Br[C@]1([C@H]2CS2)CC=CS1, energy change 0.08 ± 0.03 eV   Ea = 1.39 ± 0.03 eV  (addition)
* Br[C@H]1C=CS[C@@H]1[C@@H]1CS1, energy change -0.02 ± 0.03 eV   Ea = 1.41 ± 0.03 eV  (addition)

---

Start: c1ccoc1.c1coc(C2CS2)c1
* C1=C[C@H]2[C@@H](O1)[C@H]1C=C[C@]2([C@@H]2CS2)O1, energy change 0.08 ± 0.04 eV   Ea = 1.26 ± 0.04 eV  ([4+2] cycloaddition)
* C1=C[C@H]2[C@@H](O1)[C@H]1C=C[C@]2([C@H]2CS2)O1, energy change 0.05 ± 0.04 eV   Ea = 1.26 ± 0.04 eV  ([4+2] cycloaddition)
* C1=C[C@H]([C@@H]2C=CO/C2=C2\CS2)CO1, energy change 0.78 ± 0.04 eV   Ea = 2.39 ± 0.04 eV  (addition)
* C1=CO[C@H]([C@@H]2C=CO/C2=C2\CS2)C1, energy change 0.71 ± 0.04 eV   Ea = 2.51 ± 0.04 eV  (addition)

---

Start: C/C=N/C(C)=C\OO
* CC#[N+]/C(C)=C\[O-].O, energy change -1.37 ± 0.02 eV   Ea = 0.57 ± 0.09 eV  (loss of water)

---

Start: CCC(C)=C=C(N)Br
* Br.CCC(C)=C=C=N, energy change 0.89 ± 0.03 eV   Ea = 1.18 ± 0.03 eV  (loss of hydrogen bromide)
* CCC(C)(Br)C#CN, energy change 0.07 ± 0.03 eV   Ea = 1.35 ± 0.02 eV  ([1,3] shift of a group)
* CC/C(C)=C/C(=N)Br, energy change -0.82 ± 0.02 eV   Ea = 2.21 ± 0.02 eV  ([1,3] hydrogen shift)
* CC/C(C)=C\C(=N)Br, energy change -0.82 ± 0.02 eV   Ea = 2.39 ± 0.02 eV  ([1,3] hydrogen shift)
* C=C.CC#CC(N)Br, energy change 1.13 ± 0.02 eV   Ea = 2.59 ± 0.03 eV  (loss of ethylene)

---

Start: CC1=N[C@](C)(N)[C@@H](Cl)C1
* CC1=C[C@H](Cl)[C@@](C)([NH3+])[N-]1, energy change 1.83 ± 0.03 eV   Ea = 2.01 ± 0.03 eV  ([1,4] hydrogen shift)
* CC(=N)CC(Cl)C(C)=N, energy change 0.46 ± 0.03 eV   Ea = 2.65 ± 0.03 eV
* C=C1CC(Cl)C(C)=N1.N, energy change 0.75 ± 0.03 eV   Ea = 3.08 ± 0.03 eV  (loss of ammonia)
* CC(=N)/N=C(/C)CCCl, energy change 0.53 ± 0.03 eV   Ea = 3.25 ± 0.03 eV
* C=C1N=C(C)CC1Cl.N, energy change 0.75 ± 0.03 eV   Ea = 3.26 ± 0.03 eV  (loss of ammonia)
* CC1=C[C@H](Cl)[C@@](C)(N)N1, energy change 0.23 ± 0.03 eV   Ea = 3.52 ± 0.03 eV

---

Start: C1CS1.C=[O+][O-]
* C1CS12COO2, energy change -0.03 ± 0.02 eV   Ea = 0.15 ± 0.02 eV  ([3+1] cycloaddition)
* C=O.O=S1CC1, energy change -3.25 ± 0.02 eV   Ea = 0.41 ± 0.02 eV  (substitution at oxygen)
* C1CSCOO1, energy change -2.74 ± 0.02 eV   Ea = 0.68 ± 0.02 eV
* C=O.OC1CS1, energy change -3.95 ± 0.02 eV   Ea = 0.91 ± 0.02 eV
* OOCC1CS1, energy change -2.32 ± 0.02 eV   Ea = 0.96 ± 0.02 eV  (addition)
* C1OCS1.C=O, energy change -3.28 ± 0.02 eV   Ea = 1.21 ± 0.02 eV
* C=[O+]OCC[S-], energy change 0.36 ± 0.09 eV   Ea = 1.30 ± 0.09 eV

---

Start: CC(C)(N)C(C)(N)CO
* C=C(CO)C(C)(C)N.N, energy change 0.76 ± 0.03 eV   Ea = 3.51 ± 0.03 eV  (loss of ammonia)
* C=C(C)N.C[C-]([NH3+])CO, energy change 3.60 ± 0.03 eV   Ea = 3.65 ± 0.03 eV
* C.CC(=N)C(C)(N)CO, energy change 0.48 ± 0.03 eV   Ea = 3.76 ± 0.09 eV  (loss of methane)
* C.CC(C)(N)C(=N)CO, energy change 0.66 ± 0.03 eV   Ea = 3.92 ± 0.09 eV  (loss of methane)
* C=O.CC(N)C(C)(C)N, energy change 0.95 ± 0.03 eV   Ea = 4.17 ± 0.03 eV  (loss of formaldehyde)
* CC(=N)CO.CC(C)N, energy change 0.72 ± 0.03 eV   Ea = 4.35 ± 0.03 eV

---

Start: N#CC1CS1.O=[N+]([O-])O
* N=C(O[N+](=O)[O-])C1CS1, energy change -0.18 ± 0.03 eV   Ea = 0.86 ± 0.03 eV  (addition)
* ON1ON=C(C2CS2)O1, energy change 1.04 ± 0.03 eV   Ea = 1.99 ± 0.03 eV  ([3+2] cycloaddition)
* N#CC1CS1(O)[N+](=O)[O-], energy change 1.44 ± 0.03 eV   Ea = 2.25 ± 0.03 eV
* N#CC1CS1=O.O=NO, energy change -0.33 ± 0.03 eV   Ea = 2.40 ± 0.03 eV  (substitution at oxygen)
* N#CC1CON(O)OS1, energy change 0.42 ± 0.03 eV   Ea = 2.71 ± 0.03 eV

---

Start: C=CCO/C=C\N=C
* C=CCC(C=O)N=C, energy change -0.70 ± 0.02 eV   Ea = 1.38 ± 0.03 eV  ([3,3] sigmatropic shift)
* C=CC.C=NC=C=O, energy change 0.32 ± 0.02 eV   Ea = 2.16 ± 0.02 eV  (loss of propene)

---

Start: CC(O)(F)CS.N=C1CP1
* CC(=O)CS.F.N=C1CP1, energy change 0.56 ± 0.03 eV   Ea = 1.11 ± 0.03 eV  (loss of hydrogen fluoride)
* CC(O)(F)CSC(=N)CP, energy change -1.62 ± 0.03 eV   Ea = 1.41 ± 0.03 eV
* C[C@](O)(F)CS[C@]1(N)CP1, energy change -1.24 ± 0.03 eV   Ea = 1.46 ± 0.03 eV  (addition)

---

Start: C#CC(C)(CC)[SiH2]C
* CCC(C)=C=C[SiH2]C, energy change -0.32 ± 0.02 eV   Ea = 1.91 ± 0.03 eV  ([1,3] shift of a group)
* C=C.C=C=C(C)[SiH2]C, energy change 0.93 ± 0.02 eV   Ea = 2.44 ± 0.03 eV  (loss of ethylene)
* C=C=C(C)CC.C=[SiH2], energy change 2.12 ± 0.02 eV   Ea = 2.48 ± 0.02 eV
* C[SiH2]C1=C(C)CCC1, energy change -1.45 ± 0.02 eV   Ea = 3.10 ± 0.02 eV

---

Start: C=COC.FC(F)(F)OC1CS1
* CO/C=C/CC(S)OC(F)(F)F, energy change -1.06 ± 0.04 eV   Ea = 2.51 ± 0.09 eV
* C=COCSC(C)OC(F)(F)F, energy change -0.94 ± 0.04 eV   Ea = 2.93 ± 0.09 eV